Calculated reactions and barriers (electronic energies, gas phase; reactants and products apart; closed-shell steps only; from a machine-learned potential)

CN1CC[CH2:4]C1.C[C:1]#[C:2][PH:3]O>>CN1CC[CH:4](/[CH:2]=[C:1](\C)[PH:3]O)C1
broken C2–P3, C4–H5; formed C1–P3, C2–C4, C2–H5
energy change -135 ± 3 kJ/mol, activation energy 340 ± 9 kJ/mol

C1CCN([CH3:3])C1.CC#[C:1][PH:2]O>>CC#[CH:1].O[PH:2][CH2:3]N1CCCC1
broken C1–P2, C3–H4; formed C1–H4, P2–C3
energy change 13 ± 3 kJ/mol, activation energy 357 ± 3 kJ/mol